Easiest reactions found, calculated (gas phase, electronic energies; reactants and products apart; closed-shell steps only)

reactant: CSNCS.OC(O)C1=CC1
product: CSNCSC1(C(O)O)CC1
barrier: 168 ± 9 kJ/mol
reaction energy: -225 ± 3 kJ/mol

reactant: CSNCS.OC(O)C1=CC1
product: C/C(=[C-]\[S+](C)NCS)C(O)O
barrier: 240 ± 3 kJ/mol
reaction energy: -18 ± 3 kJ/mol

---

reactant: CC1=N[C@H](C)[C@]1(C)N
product: C/C=N/C(C)=C(/C)N
barrier: 168 ± 2 kJ/mol
reaction energy: -35 ± 2 kJ/mol

reactant: CC1=N[C@H](C)[C@]1(C)N
product: C[C@H]1N[C@@]2(C)N[C@@]12C
barrier: 323 ± 2 kJ/mol
reaction energy: +80 ± 2 kJ/mol

---

reactant: CC/C(NN(C)C)=C(\C)Cl
product: C=NC.CCC(=N)C(C)Cl
barrier: 186 ± 3 kJ/mol
reaction energy: -24 ± 3 kJ/mol

reactant: CC/C(NN(C)C)=C(\C)Cl
product: C=C=C(CC)NN(C)C.Cl
barrier: 321 ± 3 kJ/mol
reaction energy: +145 ± 3 kJ/mol

---

reactant: CCS[C@H]1[C@@H](C)[C@@]1(C)O
product: C/C=C\C(C)=O.CCS
barrier: 207 ± 3 kJ/mol
reaction energy: +13 ± 3 kJ/mol

---

reactant: C/C(C=N)=C\[SiH2]C(C)C
product: CC(C)[Si@H]1C[C@@]1(C)C=N
barrier: 272 ± 9 kJ/mol
reaction energy: +45 ± 3 kJ/mol

reactant: C/C(C=N)=C\[SiH2]C(C)C
product: CC1=CNC(C)(C)[SiH2]C1
barrier: 308 ± 9 kJ/mol
reaction energy: -36 ± 3 kJ/mol

reactant: C/C(C=N)=C\[SiH2]C(C)C
product: CC(C)[SiH2]CC1(C)C=N1
barrier: 317 ± 9 kJ/mol
reaction energy: +110 ± 3 kJ/mol

reactant: C/C(C=N)=C\[SiH2]C(C)C
product: C[C@H]1C[C@H]([C@H](C)C=N)[SiH2]1
barrier: 410 ± 3 kJ/mol
reaction energy: +36 ± 3 kJ/mol

reactant: C/C(C=N)=C\[SiH2]C(C)C
product: C[C@H]1C[C@@](C)(C=N)C[SiH2]1
barrier: 420 ± 3 kJ/mol
reaction energy: -43 ± 3 kJ/mol

reactant: C/C(C=N)=C\[SiH2]C(C)C
product: C#N.C/C=C\[SiH2]C(C)C
barrier: 432 ± 9 kJ/mol
reaction energy: +62 ± 3 kJ/mol

---

reactant: CNC1=NOCC12SS2
product: CNC1=NOCC(=S)S1
barrier: 220 ± 9 kJ/mol
reaction energy: +7 ± 3 kJ/mol

reactant: CNC1=NOCC12SS2
product: C/N=C1/NOCC12SS2
barrier: 255 ± 3 kJ/mol
reaction energy: +58 ± 3 kJ/mol

reactant: CNC1=NOCC12SS2
product: CN=C=NOCC1SS1
barrier: 441 ± 3 kJ/mol
reaction energy: +120 ± 3 kJ/mol

---

reactant: CN(O)C(=O)Br
product: Br.CN1OC1=O
barrier: 208 ± 2 kJ/mol
reaction energy: +118 ± 2 kJ/mol

reactant: CN(O)C(=O)Br
product: CN(Br)C(=O)O
barrier: 227 ± 2 kJ/mol
reaction energy: -99 ± 2 kJ/mol

reactant: CN(O)C(=O)Br
product: C=NC(=O)Br.O
barrier: 289 ± 2 kJ/mol
reaction energy: -64 ± 2 kJ/mol

reactant: CN(O)C(=O)Br
product: CN1OC1(O)Br
barrier: 290 ± 2 kJ/mol
reaction energy: +106 ± 2 kJ/mol

reactant: CN(O)C(=O)Br
product: CN=C=O.OBr
barrier: 298 ± 9 kJ/mol
reaction energy: +35 ± 2 kJ/mol

reactant: CN(O)C(=O)Br
product: CO/C(Br)=N/O
barrier: 314 ± 2 kJ/mol
reaction energy: +75 ± 2 kJ/mol

---

reactant: CN1C(=O)[C@H]2C[C@@H]1CO2
product: CN1C(O)=C2CC1CO2
barrier: 346 ± 3 kJ/mol
reaction energy: +286 ± 3 kJ/mol

reactant: CN1C(=O)[C@H]2C[C@@H]1CO2
product: CNC(=O)C1CC=CO1
barrier: 358 ± 9 kJ/mol
reaction energy: -3 ± 3 kJ/mol

reactant: CN1C(=O)[C@H]2C[C@@H]1CO2
product: C/N=C(\O)C1CC=CO1
barrier: 359 ± 3 kJ/mol
reaction energy: +60 ± 3 kJ/mol

---

reactant: C=C1CC12CC2=O
product: C=C1CC1=C.[C-]#[O+]
barrier: 140 ± 1 kJ/mol
reaction energy: -62 ± 1 kJ/mol

reactant: C=C1CC12CC2=O
product: O=C1CCC2=C1C2
barrier: 192 ± 8 kJ/mol
reaction energy: -39 ± 1 kJ/mol

reactant: C=C1CC12CC2=O
product: C#CCC1=C(O)C1
barrier: 193 ± 1 kJ/mol
reaction energy: +51 ± 1 kJ/mol

reactant: C=C1CC12CC2=O
product: C=C1CC(=O)C1=C
barrier: 215 ± 8 kJ/mol
reaction energy: -182 ± 1 kJ/mol

reactant: C=C1CC12CC2=O
product: CC1=C(C=C=O)C1
barrier: 264 ± 1 kJ/mol
reaction energy: -78 ± 1 kJ/mol

---

reactant: [BH3-][NH+](CC(=O)SC)C(C)=O
product: BNCC(=O)SC.CC=O
barrier: 100 ± 3 kJ/mol
reaction energy: -15 ± 3 kJ/mol

reactant: [BH3-][NH+](CC(=O)SC)C(C)=O
product: [BH3-]/[N+](CC(=O)SC)=C(/C)O
barrier: 201 ± 3 kJ/mol
reaction energy: -15 ± 3 kJ/mol

reactant: [BH3-][NH+](CC(=O)SC)C(C)=O
product: [BH3-][NH+](CC(=S)OC)C(C)=O
barrier: 274 ± 3 kJ/mol
reaction energy: +54 ± 3 kJ/mol

reactant: [BH3-][NH+](CC(=O)SC)C(C)=O
product: CS.[BH3-][NH+](C=C=O)C(C)=O
barrier: 299 ± 3 kJ/mol
reaction energy: +193 ± 3 kJ/mol

reactant: [BH3-][NH+](CC(=O)SC)C(C)=O
product: BNC(C)=O.CSC(C)=O
barrier: 326 ± 3 kJ/mol
reaction energy: -86 ± 3 kJ/mol

reactant: [BH3-][NH+](CC(=O)SC)C(C)=O
product: C.[BH3-]N(C#[O+])CC(=O)SC
barrier: 357 ± 3 kJ/mol
reaction energy: +91 ± 3 kJ/mol

---

reactant: C=C=C(CCN)C(=C)CC
product: C=C1CC(CC)=C1CCN
barrier: 154 ± 3 kJ/mol
reaction energy: -32 ± 3 kJ/mol

reactant: C=C=C(CCN)C(=C)CC
product: C=C=C(CC=N)C(C)CC
barrier: 265 ± 9 kJ/mol
reaction energy: -12 ± 3 kJ/mol

reactant: C=C=C(CCN)C(=C)CC
product: C=C1/C(=C(/C)CC)C1CN
barrier: 304 ± 9 kJ/mol
reaction energy: +52 ± 3 kJ/mol

reactant: C=C=C(CCN)C(=C)CC
product: C=C1C(CCN)=CCC1C
barrier: 445 ± 3 kJ/mol
reaction energy: -130 ± 3 kJ/mol

---

reactant: C/C(S)=C/C1CN1
product: [CH2-]/[NH+]=C/C=C(/C)S
barrier: 167 ± 2 kJ/mol
reaction energy: +60 ± 2 kJ/mol

reactant: C/C(S)=C/C1CN1
product: CN/C=C\C(C)=S
barrier: 276 ± 2 kJ/mol
reaction energy: -105 ± 2 kJ/mol